Isomers, calculated energies in kJ/mol (gas phase, no zero-point energy; best shapes found; ±3 kJ/mol)

| isomer | energy |
|---|---|
| CS[Si](C)(Cl)CC(C)C | 0 |
| CC[Si](Cl)(SC)C(C)C | 18 |
| CS[Si](C)(CCl)C(C)C | 147 |

| isomer | energy |
|---|---|
| CNC(=O)/C(=N/S)NCN | 0 |
| CNN(S)C1=C(O)NCN1 | 248 |
| CNN(S)C(=C=O)NCN | 298 |